Calculated reactions (gas phase, no zero-point energy; relative to separate molecules; closed-shell steps only; ±0.6 kcal/mol)

product, barrier (kcal/mol)

**CC(C)/C=C/CCl.[SiH4]**
CC(C)C([SiH3])CCCl	53.7
CC(C)CC([SiH3])CCl	54.5
CC(C)/C=C/C([SiH3])Cl.[H][H]	77.3

---

**ClC/C=C\Br.[SiH4]**
[SiH3]C(Br)CCCl	55.1

---

**C#CC/C=C\CCl.[SiH4]**
C=C([SiH3])C/C=C\CCl	48.1
[SiH3]/C=C/C/C=C\CCl	52.7